Computed activation energies (electronic energies, gas phase; relative to separate molecules; closed-shell steps only; machine-learned potential)

**CCN[C@H]1CCC[C@@H]1C**

| product | barrier (kJ/mol) |
|---|---|
| CCCC(C)/C=N/CC | 396 ± 3 |
| CCCCC/C=N/CC | 413 ± 3 |

---

**CC1=C(O)/C(=N\N)CC1C**

| product | barrier (kJ/mol) |
|---|---|
| C[C@H]1C(=O)/C(=N\N)C[C@H]1C | 302 ± 3 |

---

**CBCC1=C=CCC(N)SC1**

| product | barrier (kJ/mol) |
|---|---|
| CBCC(=C=CCC=N)CS | 149 ± 3 |
| C=C(/C=C/CC(N)=S)CBC | 262 ± 3 |
| C#C[C@]1(CBC)CS[C@@H](N)C1 | 299 ± 9 |

---

**C=CN1NC1C.N/C=C/OCCl**

| product | barrier (kJ/mol) |
|---|---|
| C[C@H]1NN1CC[C@@H](C=N)OCCl | 150 ± 4 |
| C[C@H]1NN1[C@H](C)[C@H](C=N)OCCl | 157 ± 4 |

---

**C=NN(CBC)C(=C)N**

| product | barrier (kJ/mol) |
|---|---|
| C#[N+][BH-](C)C/N=C(\C)N | 162 ± 3 |
| C=NN(CBC)C(C)=N | 228 ± 3 |

---

**CO[C@]1(N)CSN[C@H]1C**

| product | barrier (kJ/mol) |
|---|---|
| CC1NSCC1=N.CO | 233 ± 3 |
| C=S.COC(=N)C(C)N | 259 ± 3 |
| CO[C@]1([NH3+])[CH-]SN[C@H]1C | 308 ± 3 |
| C.COC1(N)C=NSC1 | 387 ± 9 |
| CCNSCC(=N)OC | 397 ± 3 |